Isomers by computed energy, kcal/mol (gas phase, electronic energies; best shapes found; ±0.6 kcal/mol)

CN1C[C@@H]2CC[C@H]1S2  0
CN1C=CCCC1S  5
C/N=C/CC/C=C/S  21
C[N+]1=CCCCC1[S-]  22
C[NH+]1C=CCCC1[S-]  29